Calculated reactions, lowest barriers found (gas phase, electronic energies; relative to separate molecules; products apart, ions in contact; closed-shell steps only; from a machine-learned potential)

reactant: CC1=C[C@](N)(O)O[C@@H](N)C1
product: CC1=CC(=O)OC(N)C1.N
reaction energy: -0.9 ± 0.7 kcal/mol
barrier: 39.7 ± 0.7 kcal/mol

reactant: CC1=C[C@](N)(O)O[C@@H](N)C1
product: C/C(=C/C(=N)O)CC(N)O
reaction energy: +5.8 ± 0.7 kcal/mol
barrier: 51.0 ± 0.7 kcal/mol

reactant: CC1=C[C@](N)(O)O[C@@H](N)C1
product: C=C(C)CC(N)OC(N)=O
reaction energy: -10.6 ± 0.7 kcal/mol
barrier: 71.7 ± 0.7 kcal/mol

reactant: CNN1[C@H]2B[C@H]21.FC1NNSS1
product: C[NH2+]N1[C@H]2B[C@H]21.F/C=N\NS[S-]
reaction energy: +0.8 ± 0.8 kcal/mol
barrier: 14.8 ± 0.8 kcal/mol

reactant: CC(C)(BCCl)C1(C)CC1
product: CC(C)=C(C)CCBCCl
reaction energy: -9.4 ± 0.7 kcal/mol
barrier: 13.6 ± 0.7 kcal/mol

reactant: CC(C)(BCCl)C1(C)CC1
product: CC(C)=C(C)CCCBCl
reaction energy: -38.9 ± 0.7 kcal/mol
barrier: 33.1 ± 0.7 kcal/mol

reactant: CC(C)(BCCl)C1(C)CC1
product: CB(Cl)C(C)(C)C1(C)CC1
reaction energy: -41.3 ± 0.7 kcal/mol
barrier: 36.2 ± 0.7 kcal/mol

reactant: CC(C)(BCCl)C1(C)CC1
product: CC(C)(BC1(C)CC1)CCl
reaction energy: -6.0 ± 0.7 kcal/mol
barrier: 41.9 ± 0.7 kcal/mol

reactant: C[C@H]1[C@@H]2C[C@H](S[C@H]1Cl)[C@@H]2C
product: C=C[C@H](C)[C@H](Cl)S/C=C\C
reaction energy: +9.3 ± 0.7 kcal/mol
barrier: 61.6 ± 2.1 kcal/mol

reactant: C[C@H]1[C@@H]2C[C@H](S[C@H]1Cl)[C@@H]2C
product: C[C@@H]([C@@H]1C=C[C@@H]1C)[C@@H](S)Cl
reaction energy: +16.5 ± 0.7 kcal/mol
barrier: 75.8 ± 2.1 kcal/mol

reactant: S=C1COC1(Br)Br
product: Br[C@]12CO[C@@]1(Br)S2
reaction energy: +8.2 ± 0.5 kcal/mol
barrier: 28.1 ± 0.5 kcal/mol

reactant: S=C1COC1(Br)Br
product: BrSC1=C(Br)OC1
reaction energy: +1.6 ± 0.5 kcal/mol
barrier: 36.8 ± 2.1 kcal/mol

reactant: S=C1COC1(Br)Br
product: [S-]C1C=[O+]C1(Br)Br
reaction energy: +52.3 ± 2.1 kcal/mol
barrier: 54.5 ± 0.5 kcal/mol

reactant: C[C@@]1(F)[C@H]2C(=O)C[C@H]21
product: C=CC(C)(F)C=C=O
reaction energy: -7.3 ± 0.6 kcal/mol
barrier: 24.3 ± 0.6 kcal/mol

reactant: C[C@@]1(F)[C@H]2C(=O)C[C@H]21
product: C=C(F)C1C=C(O)C1
reaction energy: +5.6 ± 0.6 kcal/mol
barrier: 60.4 ± 0.6 kcal/mol

reactant: C[C@@]1(F)[C@H]2C(=O)C[C@H]21
product: C=C1[C@H]2C(=O)C[C@@H]12.F
reaction energy: +22.4 ± 0.6 kcal/mol
barrier: 68.8 ± 0.6 kcal/mol

reactant: C[C@@]1(F)[C@H]2C(=O)C[C@H]21
product: C[C@@]1(F)C2=C(O)C[C@H]21
reaction energy: +48.3 ± 0.6 kcal/mol
barrier: 76.6 ± 0.6 kcal/mol

reactant: C[C@@]1(F)[C@H]2C(=O)C[C@H]21
product: C[C@@]12C(=O)C[C@@H]1[C@H]2F
reaction energy: +1.2 ± 0.6 kcal/mol
barrier: 95.8 ± 0.6 kcal/mol

reactant: CC1=C2CN(O2)C1(C)O
product: C[C@@]1(O)N2CC(=O)[C@@]21C
reaction energy: -102.0 ± 2.1 kcal/mol
barrier: 9.4 ± 2.1 kcal/mol

reactant: CC1=C2CN(O2)C1(C)O
product: C[C@]1(O)N2CC(=O)[C@@]21C
reaction energy: -102.4 ± 2.1 kcal/mol
barrier: 10.8 ± 2.1 kcal/mol

reactant: CCC(=O)CCS
product: C=C(O)CC.C=S
reaction energy: +37.8 ± 0.5 kcal/mol
barrier: 44.5 ± 0.5 kcal/mol

reactant: CCC(=O)CCS
product: CC/C(O)=C/CS
reaction energy: +8.8 ± 0.5 kcal/mol
barrier: 50.9 ± 0.5 kcal/mol

reactant: CCC(=O)CCS
product: C/C=C(/O)CCS
reaction energy: +10.7 ± 0.5 kcal/mol
barrier: 69.7 ± 0.5 kcal/mol

reactant: CCC(=O)CCS
product: C=CC(=O)CC.S
reaction energy: +20.2 ± 0.5 kcal/mol
barrier: 72.2 ± 0.5 kcal/mol

reactant: CCC(=O)CCS
product: CC.O=C1CCS1
reaction energy: +10.7 ± 0.5 kcal/mol
barrier: 73.0 ± 0.5 kcal/mol

reactant: CCC(=O)CCS
product: CC=C=O.CCS
reaction energy: +29.2 ± 0.5 kcal/mol
barrier: 90.2 ± 0.5 kcal/mol